Easiest reactions found, calculated (gas phase, no zero-point energy; ±0.5 kcal/mol)

Reactions of CC(C)=C=C=CN

| product | reaction energy (kcal/mol) | barrier (kcal/mol) | kind |
|---|---|---|---|
| CC(C)=C=CC=N | -12 | 52 | [1,3] hydrogen shift |
| CC(C)C#CC=N | -7 | 53 | [1,5] hydrogen shift |